Computed reactions and barriers (gas phase, electronic energies; reactants and products apart; closed-shell steps only; machine-learned potential)

CC#CO[C:1]#C[CH2:2][O:3][CH3:4] → CC#CO[CH:1]=C=[CH2:2].[O:3]=[CH2:4] (loss of formaldehyde): broken C2–O3, C4–H5; formed C1–H5; barrier 43.2 ± 0.4 kcal/mol   reaction energy -3.9 ± 0.4 kcal/mol

S=[N:1][C:2]1(Cl)CC[O:3]1 → [S-][N+:1]1=[C:2](Cl)CC[O:3]1 ([1,2] shift of a group): broken C2–O3; formed N1–O3; barrier 39.4 ± 2.1 kcal/mol   reaction energy 4.8 ± 2.1 kcal/mol

Cl[C:2]1(N=[S:1])C[CH2:3][O:4]1 → Cl/[C:2](C[CH:3]=[O:4])=N/[SH:1] (rearrangement): broken C2–O4, C3–H5; formed S1–H5; barrier 39.8 ± 2.1 kcal/mol   reaction energy -33.1 ± 2.1 kcal/mol

S=N[C:1]1(Cl)CC[O:2]1 → S=[N+]=[C:1](Cl)CC[O-:2] (ring opening): broken C1–O2; barrier 39.9 ± 2.1 kcal/mol   reaction energy 23.4 ± 2.1 kcal/mol

S=N[C:1]1([Cl:2])OC[CH2:3]1 → S=N[C:1]1=[CH:3]CO1.[ClH:2] (loss of hydrogen chloride): broken C1–Cl2, C3–H4; formed Cl2–H4; barrier 45.1 ± 2.1 kcal/mol   reaction energy 21.9 ± 2.1 kcal/mol

S=[N:1]C1(Cl)C[CH2:2]O1 → [S-][NH:1]C1(Cl)C[CH:2]=[O+]1 ([1,4] hydrogen shift): broken C2–H3; formed N1–H3; barrier 50.8 ± 2.1 kcal/mol   reaction energy 24.5 ± 2.1 kcal/mol

S=N[C:1]1(Cl)[CH2:2][CH2:3][O:4]1 → S=N[C:1](Cl)=[O:4].[CH2:2]=[CH2:3] (retro-[2+2] cycloaddition): broken C1–C2, C3–O4; barrier 55.0 ± 2.1 kcal/mol   reaction energy 3.0 ± 2.1 kcal/mol

C=[C:1]=C(C)C=[C:2]=N/[CH:3]=[CH:4]/C → C=[C:1]1C(C)=C[C:2]2=N[C@H:3]2[C@@H:4]1C (rearrangement): formed C1–C4, C2–C3; barrier 40.2 ± 0.7 kcal/mol   reaction energy -10.7 ± 0.7 kcal/mol

C/C=C/N=[C:2]=CC(C)=C=[CH2:1] → C/C=C/N=[CH:2]\C=C(\C)C#[CH:1] ([1,5] hydrogen shift): broken C1–H3; formed C2–H3; barrier 45.8 ± 0.7 kcal/mol   reaction energy -7.0 ± 0.7 kcal/mol

C=[C:1]=C(C=C=N/C=C/C)[CH3:2] → C=[CH:1]C(C=C=N/C=C/C)=[CH2:2] ([1,3] hydrogen shift): broken C2–H3; formed C1–H3; barrier 67.5 ± 0.7 kcal/mol   reaction energy -11.5 ± 0.7 kcal/mol

C=C=C(C)[CH:1]=C=N/C=[CH:2]/C → C=C=C(C)[C:1]#C/N=C/[CH2:2]C ([1,5] hydrogen shift): broken C1–H3; formed C2–H3; barrier 84.1 ± 0.7 kcal/mol   reaction energy 9.8 ± 0.7 kcal/mol

CC[C:2](CF)=[CH2:1].NCC(F)[S:3][F:4] → CC[C:2](CF)([CH2:1][F:4])[S:3]C(F)CN (two become one): broken S3–F4; formed C1–F4, C2–S3; barrier 51.8 ± 0.9 kcal/mol   reaction energy -30.6 ± 0.8 kcal/mol

CC[C:2](CF)=[CH2:1].FSC(F)C[NH2:3] → CC[C@:2](CF)([CH3:1])[NH:3]C[C@@H](F)SF (addition): broken N3–H4; formed C1–H4, C2–N3; barrier 53.9 ± 0.8 kcal/mol   reaction energy -17.6 ± 0.8 kcal/mol

C1CCN(C([CH3:1])=[O:2])C1 → C1CCN(C(=[CH2:1])[OH:2])C1 ([1,3] hydrogen shift): broken C1–H3; formed O2–H3; barrier 64.7 ± 0.6 kcal/mol   reaction energy 24.8 ± 0.6 kcal/mol

O=C([CH3:1])[N:2]1CCCC1 → [O-]C(=[CH2:1])[NH+:2]1CCCC1 ([1,3] hydrogen shift): broken C1–H3; formed N2–H3; barrier 72.9 ± 0.6 kcal/mol   reaction energy 40.4 ± 0.6 kcal/mol

C[C:1](=O)[N:2]1CCC[CH2:3]1 → C1C[N:2]=[CH:3]C1.C[CH:1]=O (loss of acetaldehyde): broken C1–N2, C3–H4; formed C1–H4; barrier 84.6 ± 0.6 kcal/mol   reaction energy 34.3 ± 0.6 kcal/mol

CCC([OH:1])[B:2](O)[CH3:3] → CCC1[O:1][B:2]1O.[CH4:3] (loss of methane): broken O1–H4, B2–C3; formed O1–B2, C3–H4; barrier 60.4 ± 0.5 kcal/mol   reaction energy 12.4 ± 0.5 kcal/mol

CB(O)[CH:2]([CH2:1]C)[OH:3] → CB(O)/[CH:2]=[CH:1]/C.[OH2:3] (loss of water): broken C1–H4, C2–O3; formed O3–H4; barrier 64.9 ± 0.5 kcal/mol   reaction energy 9.8 ± 0.5 kcal/mol

CC[CH:1](O)[B:2](O)[CH3:3] → CC[C:1](O)=[B:2]O.[CH4:3] (loss of methane): broken C1–H4, B2–C3; formed C3–H4; barrier 76.4 ± 0.5 kcal/mol   reaction energy 63.1 ± 0.5 kcal/mol

CB(O)[CH:2]([CH2:1]C)[OH:3] → CB(O)[CH:2]=[O:3].C[CH3:1] (loss of ethane): broken C1–C2, O3–H4; formed C1–H4; barrier 89.0 ± 0.5 kcal/mol   reaction energy 18.7 ± 0.5 kcal/mol

CC[CH:1](B(C)O)[OH:2] → CC[C:1](B(C)O)=[O:2].[H:3][H:4] (loss of hydrogen): broken C1–H3, O2–H4; formed H3–H4; barrier 93.3 ± 0.5 kcal/mol   reaction energy 25.0 ± 0.5 kcal/mol